Easiest computed reactions found for CC(C)(C)/C=C/C=O, by partner (electronic energies, gas phase; reactants and products apart; closed-shell steps only; ±0.7 kcal/mol)

- hydrogen chloride → CC(C)(C)C(Cl)/C=C\O (barrier 10 kcal/mol, reaction energy -8 kcal/mol)
- formonitrile oxide → CC(C)(C)[C@@H]1C=NO[C@H]1C=O (barrier 13 kcal/mol, reaction energy -41 kcal/mol)
- diazomethane → CC(C)(C)[C@@H]1N=NC[C@H]1C=O (barrier 15 kcal/mol, reaction energy -34 kcal/mol)
- hydrogen sulfide → CC(C)(C)C(S)/C=C\O (barrier 24 kcal/mol, reaction energy -10 kcal/mol)
- dimethylamine → CN(C)C(O)/C=C/C(C)(C)C (barrier 26 kcal/mol, reaction energy -11 kcal/mol)
- formic acid → CC(C)(C)[C@@H]1C=CO[C@@H](O)O1 (barrier 29 kcal/mol, reaction energy -1 kcal/mol)
- pyridine → CC(C)(C)[C@@H]1[C@@H](C=O)[C@H]2C=C[C@@H]1N=C2 (barrier 32 kcal/mol, reaction energy 1 kcal/mol)
- phosphoric acid → CC(C)(C)CC(C=O)OP(=O)(O)O (barrier 36 kcal/mol, reaction energy -8 kcal/mol)
- 1,3-butadiene → C=C[C@@H]1COC=C[C@H]1C(C)(C)C (barrier 36 kcal/mol, reaction energy -19 kcal/mol)
- water → CC(C)(C)/C=C/C(O)O (barrier 40 kcal/mol, reaction energy -6 kcal/mol)
- methyl vinyl ether → CO[C@@H](C)[C@H](C=C=O)C(C)(C)C (barrier 55 kcal/mol, reaction energy -14 kcal/mol)
- hydrazine → C=CC(C)(C)C.NNC=O (barrier 63 kcal/mol, reaction energy -11 kcal/mol)